Computed reactions and their energies (gas phase, no zero-point energy; relative to separate molecules; products apart, ions in contact; closed-shell steps only)

**CC1(O)NN=C(Cl)O1**

| product | reaction energy (kcal/mol) |
|---|---|
| C/C(O)=[NH+]/N=C(\[O-])Cl | -8.5 ± 0.6 |
| C/C(O)=[NH+]\N=C(/[O-])Cl | 1.8 ± 0.6 |
| CC(=O)O/C(Cl)=N\N | 2.0 ± 0.6 |
| Cc1nnc(Cl)o1.O | 0.7 ± 0.6 |

**CO[C@@]1(C)[C@H]2C[C@@H]1N=N2**

| product | reaction energy (kcal/mol) |
|---|---|
| C=C(OC)C1CC=NN1 | -24.2 ± 0.6 |
| CO[C@]1(C)C=NN2C[C@@H]21 | -6.2 ± 0.6 |

**FC1=N[SiH2]1.O=C(S)NO**

| product | reaction energy (kcal/mol) |
|---|---|
| O=C(S)N(O)[SiH2]/N=C/F | -67.8 ± 0.6 |
| N=C([O-])S.O[SiH2][N+]#CF | -29.8 ± 2.1 |

**C[C@H]1N=C=NC(=S)[C@@H]1O**

| product | reaction energy (kcal/mol) |
|---|---|
| C[C@@H]1O[C@H]1/C(S)=N\C#N | -12.1 ± 0.6 |
| C/C=C/O.N#CN=C=S | -8.6 ± 0.6 |
| C=CC(O)C(=S)NC#N | -21.8 ± 0.6 |
| CC(C=O)/N=C1N=C/1S | 11.3 ± 0.6 |
| C=CN=C=N/C(S)=C\O | -9.0 ± 0.6 |

**CN[C@H]1[C@@H](C)CCN1C**

| product | reaction energy (kcal/mol) |
|---|---|
| C/N=C\C(C)CCNC | 12.8 ± 0.6 |

**CC(=O)C1(C)CN1C(F)=S**

| product | reaction energy (kcal/mol) |
|---|---|
| C=C(C/N=C(/F)S)C(C)=O | -6.9 ± 0.7 |
| C=C(C/N=C(\F)S)C(C)=O | -6.7 ± 0.7 |
| CC(=O)/C(C)=C\N=C(\F)S | -10.3 ± 0.7 |
| CC(=O)C1(C)CSC(F)=N1 | -28.5 ± 0.7 |
| CC(=O)C(C)(CF)N=C=S | -22.7 ± 0.7 |

**CN/C(C)=C/Cl.CONC#CCl**

| product | reaction energy (kcal/mol) |
|---|---|
| CNC(C)(CCl)C(Cl)=C=NOC | -41.6 ± 0.9 |
| CNC(C)(Cl)/C=N\C#CCl.CO | -36.7 ± 0.8 |

**CC[C@]1(OC)N=C[C@@H]1N(C)C**

| product | reaction energy (kcal/mol) |
|---|---|
| C=O.CCC1=NCC1N(C)C | 10.9 ± 0.8 |
| CC[C@]1(OC)N2C[C@@]21N(C)C | 20.4 ± 0.8 |
| [C-]#[N+]C(CC)(CN(C)C)OC | -4.3 ± 0.8 |